Calculated reaction path (gas phase, no zero-point energy; ±0.5 kcal/mol)

NC1=C(N)CC1 → C=C(N)C(=C)N (ring opening)

14
reactant, positions in Å
N 0.76 -1.66 -1.01
C 0.27 -0.65 -0.17
C -0.19 0.60 -0.36
N -0.28 1.48 -1.44
C -0.51 0.81 1.10
C -0.01 -0.65 1.31
H 1.36 -2.31 -0.51
H 1.25 -1.31 -1.81
H -1.00 2.17 -1.32
H -0.42 1.00 -2.32
H 0.08 1.57 1.61
H -1.57 0.96 1.33
H -0.78 -1.35 1.64
H 0.86 -0.74 1.96

14
transition state, 33.0 kcal/mol above the reactant
N 1.17 -1.32 -0.97
C 0.38 -0.60 -0.08
C -0.32 0.56 -0.31
N -0.68 1.13 -1.53
C -0.60 1.07 1.00
C 0.11 -0.92 1.29
H 1.62 -2.12 -0.56
H 1.83 -0.75 -1.49
H -1.23 1.97 -1.45
H -1.10 0.48 -2.18
H 0.21 1.41 1.62
H -1.56 1.56 1.20
H -0.90 -1.19 1.58
H 0.89 -1.34 1.92

14
product, -10.4 kcal/mol relative to the reactant
N 1.16 -1.02 -0.95
C 0.38 -0.62 0.14
C -0.41 0.61 -0.11
N -0.68 0.85 -1.46
C -0.74 1.46 0.87
C 0.27 -1.32 1.28
H 1.82 -1.75 -0.72
H 1.58 -0.26 -1.45
H -1.36 1.57 -1.62
H -0.89 0.01 -1.99
H -0.38 1.31 1.87
H -1.35 2.33 0.67
H -0.45 -1.04 2.02
H 0.89 -2.19 1.46

Bond lengths, start to saddle to product (Å; atoms in order): C5-C6 1.56, 2.13, 2.99


C[C@@H]1N[C@H](Cl)OCO1 → CC1N=COCO1.Cl (loss of hydrogen chloride)

16
reactant, positions in Å
C -1.50 -1.28 -0.15
C -0.56 -0.31 0.53
N -0.44 0.99 -0.15
C 0.72 1.17 -0.93
Cl 0.74 0.11 -2.49
O 1.87 0.94 -0.23
C 1.68 0.06 0.87
O 0.72 -0.90 0.58
H -2.50 -0.85 -0.20
H -1.15 -1.49 -1.16
H -1.55 -2.20 0.42
H -0.90 -0.11 1.55
H -1.27 1.24 -0.66
H 0.75 2.16 -1.36
H 1.38 0.65 1.74
H 2.63 -0.44 1.03

16
transition state, 11.5 kcal/mol above the reactant
C -1.48 -1.26 -0.08
C -0.54 -0.29 0.57
N -0.42 0.92 -0.25
C 0.76 1.32 -0.67
Cl 0.11 0.29 -3.05
O 1.86 1.00 -0.07
C 1.71 0.01 0.98
O 0.74 -0.90 0.65
H -2.48 -0.83 -0.12
H -1.14 -1.47 -1.09
H -1.52 -2.18 0.51
H -0.86 -0.00 1.57
H -1.10 1.01 -1.01
H 0.83 2.04 -1.47
H 1.47 0.56 1.89
H 2.66 -0.49 1.04

16
product, -6.2 kcal/mol relative to the reactant
C -1.12 -1.54 -0.21
C -0.35 -0.41 0.43
N -0.18 0.68 -0.52
C 0.97 1.20 -0.64
Cl -2.34 1.58 -2.53
O 2.06 0.94 0.10
C 1.75 0.10 1.22
O 0.91 -0.93 0.85
H -2.09 -1.18 -0.53
H -0.57 -1.90 -1.08
H -1.24 -2.35 0.50
H -0.88 -0.02 1.30
H -1.44 1.19 -1.65
H 1.16 1.95 -1.39
H 1.29 0.73 1.99
H 2.69 -0.32 1.56

Bond lengths, start to saddle to product (Å; atoms in order): N3-H13 1.01, 1.02, 1.77; C4-Cl5 1.89, 2.67, 3.83; Cl5-H13 2.95, 2.48, 1.32